Calculated barriers (electronic energies, gas phase; closed-shell steps only)

Start: O=NC(Cc1ccncc1)c1ccc(F)cc1

| product | barrier (kcal/mol) |
|---|---|
| O/N=C(\Cc1ccncc1)c1ccc(F)cc1 | 58 ± 1 |

---

Start: COC(CF)N=O

| product | barrier (kcal/mol) |
|---|---|
| C=O.O/N=C/CF | 45 ± 1 |
| CO/C(CF)=[NH+]\[O-] | 45 ± 1 |
| CN=O.O=CCF | 58 ± 1 |
| C=C(N=O)OC.F | 62 ± 1 |
| CO/C(CF)=N/O | 63 ± 1 |

---

Start: CC(N=O)c1ccc(F)cc1

| product | barrier (kcal/mol) |
|---|---|
| CC1=NO[C@@H]2C=C(F)C=C[C@H]12 | 62 ± 1 |
| C/C(=N/O)c1ccc(F)cc1 | 66 ± 1 |
| C/C=N/Oc1ccc(F)cc1 | 77 ± 2 |
| O=N[C@@H]1C[C@]12C=C[C@H](F)C=C2 | 95 ± 1 |
| CC(N=O)C1=CCC(F)=C=C1 | 108 ± 1 |

---

Start: COC(=O)CC(CO)N=O

| product | barrier (kcal/mol) |
|---|---|
| C=O.COC(=O)C/C=N/O | 34 ± 1 |
| COC1(O)CC(CO)=NO1 | 37 ± 1 |
| CO/C([O-])=C\C(CO)[NH+]=O | 45 ± 1 |
| CO[C@@]1(O)C[C@H](N=O)CO1 | 45 ± 1 |
| C=O.COC(=O)C/C=[NH+]\[O-] | 46 ± 1 |

---

Start: C#CCC(N=O)[Si](C)(C)C

| product | barrier (kcal/mol) |
|---|---|
| C#CC/C=[N+](\[O-])[Si](C)(C)C | 47 ± 1 |
| C=C1CC(N=O)[Si](C)(C)C1 | 83 ± 2 |

---

Start: CP(C)CC(O)N=O

| product | barrier (kcal/mol) |
|---|---|
| C[PH]1(C)CC(N=O)O1 | 41 ± 1 |
| CP(C)C/C(O)=N\O | 66 ± 1 |
| CP(C)/C=C/N=O.O | 70 ± 1 |
| CP(C)C.O=CN=O | 95 ± 1 |